Calculated reactions, lowest barriers found (gas phase, no zero-point energy; reactants and products apart; closed-shell steps only; machine-learned potential)

{
 "reactant": "C#C/C(P)=C/C.C/C=N/C(N)F",
 "reactions_kcal_mol": [
  {
   "product": "C#CC(=P)[C@H](C)N(CC)[C@H](N)F",
   "barrier": 29,
   "reaction_energy": -11,
   "error": 1,
   "type": "addition"
  },
  {
   "product": "C#C[C@H](P)[C@@H](C)N(C=C)[C@@H](N)F",
   "barrier": 33,
   "reaction_energy": -9,
   "error": 1,
   "type": "addition"
  },
  {
   "product": "C=C(/C(P)=C/C)C(C)/N=C(/N)F",
   "barrier": 37,
   "reaction_energy": -43,
   "error": 1,
   "type": "addition"
  },
  {
   "product": "C#C[C@H](P)[C@@H](C)N[C@@H](F)/N=C/C",
   "barrier": 47,
   "reaction_energy": -14,
   "error": 1,
   "type": "addition"
  },
  {
   "product": "C=C=C(P)[C@H](C)/C(C)=N\\[C@H](N)F",
   "barrier": 52,
   "reaction_energy": -25,
   "error": 1,
   "type": "addition"
  }
 ]
}

* * *

{
 "reactant": "CNP(Br)CC=O",
 "reactions_kcal_mol": [
  {
   "product": "C/N=P\\Br.C=CO",
   "barrier": 40,
   "reaction_energy": 41,
   "error": 1
  },
  {
   "product": "CNP1CC(Br)O1",
   "barrier": 48,
   "reaction_energy": 14,
   "error": 1
  },
  {
   "product": "Br.CN/P=C/C=O",
   "barrier": 48,
   "reaction_energy": 37,
   "error": 1,
   "type": "loss of hydrogen bromide"
  },
  {
   "product": "C=COP(Br)NC",
   "barrier": 51,
   "reaction_energy": 1,
   "error": 1,
   "type": "[1,3] shift of a group"
  },
  {
   "product": "CN1C(O)CP1Br",
   "barrier": 54,
   "reaction_energy": 6,
   "error": 1
  },
  {
   "product": "CNP(Br)/C=C\\O",
   "barrier": 68,
   "reaction_energy": 8,
   "error": 1,
   "type": "[1,3] hydrogen shift"
  }
 ]
}

* * *

{
 "reactant": "CC(C)(F)N1CCC1(C)C",
 "reactions_kcal_mol": [
  {
   "product": "C=C(C)C.C=NC(C)(C)F",
   "barrier": 64,
   "reaction_energy": 16,
   "error": 2,
   "type": "retro-[2+2] cycloaddition"
  },
  {
   "product": "C=C.CC(C)=NC(C)(C)F",
   "barrier": 70,
   "reaction_energy": 17,
   "error": 2,
   "type": "retro-[2+2] cycloaddition"
  },
  {
   "product": "CC(C)(F)[NH+]1C[CH-]C1(C)C",
   "barrier": 84,
   "reaction_energy": 75,
   "error": 1,
   "type": "hydrogen shift"
  }
 ]
}